Isomers by computed energy, kJ/mol (gas phase, electronic energies; best shapes found; ±3 kJ/mol)

O=C1CCC=C2CCCN12 < OC1=CCC=C2CCCN12 < O=CC/C=C\C1=NCCC1 < [O-]C1=CCCC2=[N+]1CCC2 < O=C1CCCC2=[N+]1[CH-]CC2 < C=CC1=[N+](C(=C)[O-])CCC1
0, 101, 139, 150, 192, 233

C[C@H]1C(=O)[C@H](C)S[C@@H]1N < CC1=C(O)[C@H](C)S[C@@H]1N < C[C@H](S)C(=O)[C@H](C)C=N < C=CC(=O)[C@H](C)[C@@H](N)S < C[C@@H]1S[C@@H]2N[C@@]1(O)[C@@H]2C < C/C=C(/O)C(C)SC=N
0, 32, 72, 86, 89, 96

CC1CSNC(N)=N1 < CC1CSNC(=N)N1 < C=C(C)/N=C(/N)NS < CC1CSN=C([NH3+])[N-]1 < CC1CS[NH2+]C(=N)[N-]1
0, 21, 79, 132, 182

CC(=O)N1CNC(=O)C1 < C=NC(=O)CNC(C)=O < C=NC1(O)CN=C(C)O1 < C=NC1(O)CNC(=C)O1 < CC12NCC(=NCO1)O2
0, 78, 123, 183, 268